Isomers, calculated energies in kcal/mol (gas phase, no zero-point energy; best shapes found; machine-learned potential, ±0.6 kcal/mol)

| isomer | energy |
|---|---|
| C=C(C=C=O)C(N)=O | 0.0 |
| N=C1C/C1=C/C(=O)O | 34.9 |
| NC12CC1=CC(=O)O2 | 50.0 |

| isomer | energy |
|---|---|
| CCCB(S)N(C)C#N | 0.0 |
| CCCBN(C)SC#N | 35.5 |
| CCC1[BH-]2S[N+]2(C)C1=N | 48.8 |
| CCC[BH-]1S[N+]1(C)C#N | 54.2 |
| CCC1N[C][N+]2(C)S[BH-]12 | 63.6 |

| isomer | energy |
|---|---|
| COC(C)(F)C1=CC(=S)CN1 | 0.0 |
| COC(C)(F)C#C/C(S)=C\N | 37.8 |
| COC(C)(F)C#CC(=S)CN | 42.6 |

| isomer | energy |
|---|---|
| O=C(O)C(=O)CC(F)(F)F | 0.0 |
| O=C(O)/C(O)=C/C(F)(F)F | 4.3 |
| O=C1OC1(O)CC(F)(F)F | 29.5 |